Calculated relative energies of isomers, kcal/mol (electronic energies, gas phase; best shapes found; machine-learned potential, ±0.6 kcal/mol)

isomer,energy
CC1=CC(=N)CC(O)O1,0.0
CC(=O)/C=C(/N)CC=O,0.5
CC(O)=C=C(N)CC=O,31.0
CC1=C=C(N)CC(O)O1,40.5

isomer,energy
O=C(O)C1CC1=P,0.0
OC1=CCC(=P)O1,0.8
O=C=CCC(=O)P,1.6
O=C1O[C@@]2(P)C[C@@H]12,10.0